Calculated reactions, lowest barriers found (electronic energies, gas phase; relative to separate molecules; products apart, ions in contact; closed-shell steps only)

{
 "reactant": "CCC(N)(N)Br",
 "reactions_kj_mol": [
  {
   "product": "CCC(N)=[NH2+].[Br-]",
   "barrier": 11,
   "reaction_energy": -52,
   "error": 2,
   "type": "dissociation"
  },
  {
   "product": "Br.CCC(=N)N",
   "barrier": 215,
   "reaction_energy": 53,
   "error": 2,
   "type": "loss of hydrogen bromide"
  },
  {
   "product": "C/C=C(\\N)Br.N",
   "barrier": 364,
   "reaction_energy": 102,
   "error": 2,
   "type": "loss of ammonia"
  }
 ]
}

{
 "reactant": "N#CC1=C=C(OBr)N=C1",
 "reactions_kj_mol": [
  {
   "product": "N#CC1C#CC(OBr)=N1",
   "barrier": 287,
   "reaction_energy": 91,
   "error": 9,
   "type": "[1,5] shift of a group"
  }
 ]
}

{
 "reactant": "CB/C=C1/CN=C[SiH]1C",
 "reactions_kj_mol": [
  {
   "product": "C/[BH-]=C\\[C@@H]1C=[N+]=C[Si@H]1C",
   "barrier": 245,
   "reaction_energy": 149,
   "error": 9,
   "type": "[1,2] hydrogen shift"
  },
  {
   "product": "CB[C@@H]1[C@H]2CN=C[Si@@]12C",
   "barrier": 258,
   "reaction_energy": 13,
   "error": 9
  },
  {
   "product": "C.CB/C=C1/C=NC=[SiH]1",
   "barrier": 349,
   "reaction_energy": 198,
   "error": 3,
   "type": "loss of methane"
  }
 ]
}

{
 "reactant": "O=C(CCO)OO.P",
 "reactions_kj_mol": [
  {
   "product": "O=C(O)CCO.O=[PH3]",
   "barrier": 54,
   "reaction_energy": -314,
   "error": 2
  },
  {
   "product": "OCCC(O)(P)OO",
   "barrier": 224,
   "reaction_energy": 15,
   "error": 2,
   "type": "addition"
  }
 ]
}